Computed reactions, easiest found (electronic energies, gas phase; relative to separate molecules; products apart, ions in contact; closed-shell steps only; machine-learned potential)

reactant: NB(O)/C(F)=C/N=O
product: NB(O)C1(F)C=NO1
barrier: 180 ± 9 kJ/mol
reaction energy: -1 ± 9 kJ/mol

reactant: NB(O)/C(F)=C/N=O
product: NB(O)C(F)C#[N+][O-]
barrier: 257 ± 9 kJ/mol
reaction energy: -7 ± 9 kJ/mol

reactant: NB(O)/C(F)=C/N=O
product: NB(O)C(F)=C=NO
barrier: 258 ± 9 kJ/mol
reaction energy: 13 ± 9 kJ/mol

reactant: NB(O)/C(F)=C/N=O
product: NB1OC1(F)/C=N/O
barrier: 287 ± 9 kJ/mol
reaction energy: 54 ± 9 kJ/mol

reactant: NB(O)/C(F)=C/N=O
product: NB1OC1(F)CN=O
barrier: 305 ± 9 kJ/mol
reaction energy: 120 ± 9 kJ/mol

reactant: NB(O)/C(F)=C/N=O
product: O=NCC1(F)NB1O
barrier: 335 ± 9 kJ/mol
reaction energy: 147 ± 9 kJ/mol

---

reactant: C=C(C)/N=C\C.C=CSC1CO1
product: C=CS[C@H]1O[C@H]1[C@H](C)N=C(C)C
barrier: 227 ± 4 kJ/mol
reaction energy: -119 ± 4 kJ/mol

---

reactant: C=CC(=C)C.C=CCBr
product: CC1=CCC(CBr)CC1
barrier: 103 ± 3 kJ/mol
reaction energy: -190 ± 3 kJ/mol

reactant: C=CC(=C)C.C=CCBr
product: C=CC(=C)CC(C)CBr
barrier: 143 ± 3 kJ/mol
reaction energy: -100 ± 3 kJ/mol

reactant: C=CC(=C)C.C=CCBr
product: C=CC(C)(C)C/C=C\Br
barrier: 156 ± 3 kJ/mol
reaction energy: -85 ± 3 kJ/mol

---

reactant: C=C1N=C=C(N)C1(Br)OC
product: C=C1N=C(Br)C(N)=C1OC
barrier: 47 ± 9 kJ/mol
reaction energy: -271 ± 9 kJ/mol

reactant: C=C1N=C=C(N)C1(Br)OC
product: C=C1N=CC(=N)C1(Br)OC
barrier: 84 ± 9 kJ/mol
reaction energy: -250 ± 9 kJ/mol

reactant: C=C1N=C=C(N)C1(Br)OC
product: C=C1[N+]#CC(N)=C1Br.C[O-]
barrier: 149 ± 9 kJ/mol
reaction energy: 137 ± 9 kJ/mol

---

reactant: C=CO.CS(=O)(=O)CBr
product: C=S(=O)(O)CBr.CC=O
barrier: 173 ± 3 kJ/mol
reaction energy: 152 ± 3 kJ/mol

reactant: C=CO.CS(=O)(=O)CBr
product: CC(O)OS(C)(=O)=CBr
barrier: 188 ± 3 kJ/mol
reaction energy: 92 ± 3 kJ/mol

reactant: C=CO.CS(=O)(=O)CBr
product: CS(=O)(O)(CBr)CC=O
barrier: 188 ± 3 kJ/mol
reaction energy: 175 ± 3 kJ/mol

reactant: C=CO.CS(=O)(=O)CBr
product: CS(=O)(=CBr)OCCO
barrier: 275 ± 3 kJ/mol
reaction energy: 134 ± 3 kJ/mol

reactant: C=CO.CS(=O)(=O)CBr
product: C=S(=O)(CBr)OCCO
barrier: 290 ± 3 kJ/mol
reaction energy: 149 ± 3 kJ/mol

---

reactant: COCCBr.Cl
product: CCl.OCCBr
barrier: 237 ± 2 kJ/mol
reaction energy: -20 ± 2 kJ/mol

reactant: COCCBr.Cl
product: CO/C=C/Br.Cl.[H][H]
barrier: 284 ± 2 kJ/mol
reaction energy: 149 ± 2 kJ/mol

---

reactant: C/C(F)=C/SS.C/C(O)=C(\P)Br
product: C[C@H](F)[C@@H](SS)[C@](C)(O)C(=P)Br
barrier: 144 ± 4 kJ/mol
reaction energy: -53 ± 4 kJ/mol

reactant: C/C(F)=C/SS.C/C(O)=C(\P)Br
product: CC(=O)[C@](P)(Br)[C@@](C)(F)CSS
barrier: 147 ± 4 kJ/mol
reaction energy: -107 ± 4 kJ/mol

reactant: C/C(F)=C/SS.C/C(O)=C(\P)Br
product: CC(=O)[C@](P)(Br)[C@](C)(F)CSS
barrier: 169 ± 4 kJ/mol
reaction energy: -105 ± 4 kJ/mol

---

reactant: C=CC(O)SP.FC1CPCS1
product: C[C@H]([C@@H](O)SP)P1CS[C@@H](F)C1
barrier: 276 ± 4 kJ/mol
reaction energy: -124 ± 4 kJ/mol

reactant: C=CC(O)SP.FC1CPCS1
product: O[C@H](CCP1CS[C@@H](F)C1)SP
barrier: 283 ± 4 kJ/mol
reaction energy: -125 ± 4 kJ/mol

reactant: C=CC(O)SP.FC1CPCS1
product: O[C@H](CC[C@@H]1PCS[C@H]1F)SP
barrier: 357 ± 4 kJ/mol
reaction energy: -108 ± 4 kJ/mol

reactant: C=CC(O)SP.FC1CPCS1
product: O[C@H](CC[C@]1(F)CPCS1)SP
barrier: 362 ± 4 kJ/mol
reaction energy: -124 ± 4 kJ/mol

---

reactant: CCNC(C)=C(N)N
product: CCN/C(C)=C(/[NH-])[NH3+]
barrier: 226 ± 2 kJ/mol
reaction energy: 161 ± 2 kJ/mol

reactant: CCNC(C)=C(N)N
product: C=C.CC(=N)C(N)N
barrier: 246 ± 2 kJ/mol
reaction energy: 88 ± 2 kJ/mol

---

reactant: C=C/C=C/OC.O=CCBr
product: CO[C@H]1C=CCO[C@H]1CBr
barrier: 112 ± 3 kJ/mol
reaction energy: -91 ± 3 kJ/mol

reactant: C=C/C=C/OC.O=CCBr
product: COC=C=CCC(O)CBr
barrier: 145 ± 3 kJ/mol
reaction energy: -3 ± 3 kJ/mol

reactant: C=C/C=C/OC.O=CCBr
product: COC/C=C\CC(=O)CBr
barrier: 147 ± 3 kJ/mol
reaction energy: -85 ± 3 kJ/mol

reactant: C=C/C=C/OC.O=CCBr
product: CO/C=C/C(C)O/C=C/Br
barrier: 148 ± 3 kJ/mol
reaction energy: -17 ± 3 kJ/mol

reactant: C=C/C=C/OC.O=CCBr
product: C=CCC(OC)O/C=C/Br
barrier: 163 ± 3 kJ/mol
reaction energy: -14 ± 3 kJ/mol

reactant: C=C/C=C/OC.O=CCBr
product: C/C=C\C(OC)C(=O)CBr
barrier: 165 ± 3 kJ/mol
reaction energy: -86 ± 3 kJ/mol

reactant: C=C/C=C/OC.O=CCBr
product: C/C=C\[C@H](OC)[C@H](Br)C=O
barrier: 171 ± 3 kJ/mol
reaction energy: -82 ± 3 kJ/mol

reactant: C=C/C=C/OC.O=CCBr
product: CO/C=C/CCO/C=C\Br
barrier: 187 ± 3 kJ/mol
reaction energy: -2 ± 3 kJ/mol

reactant: C=C/C=C/OC.O=CCBr
product: C=C=CC(OC)OCCBr
barrier: 201 ± 3 kJ/mol
reaction energy: 23 ± 3 kJ/mol

---

reactant: O=C1CNC(=S)N1CO
product: C=O.OC1=NC(=S)NC1
barrier: 155 ± 3 kJ/mol
reaction energy: 164 ± 3 kJ/mol

reactant: O=C1CNC(=S)N1CO
product: C=O.O=C1CNC(S)=N1
barrier: 164 ± 3 kJ/mol
reaction energy: 167 ± 3 kJ/mol

reactant: O=C1CNC(=S)N1CO
product: O=C1CN=C(S)N1CO
barrier: 191 ± 3 kJ/mol
reaction energy: 66 ± 3 kJ/mol

reactant: O=C1CNC(=S)N1CO
product: O=C1CNC(SCO)=N1
barrier: 256 ± 3 kJ/mol
reaction energy: 64 ± 3 kJ/mol

reactant: O=C1CNC(=S)N1CO
product: OC12CNC(=S)N1CO2
barrier: 287 ± 3 kJ/mol
reaction energy: 147 ± 3 kJ/mol

reactant: O=C1CNC(=S)N1CO
product: OCn1c(O)c[nH]c1=S
barrier: 327 ± 3 kJ/mol
reaction energy: 71 ± 3 kJ/mol

reactant: O=C1CNC(=S)N1CO
product: O=CCNC(=S)/N=C\O
barrier: 353 ± 3 kJ/mol
reaction energy: 86 ± 3 kJ/mol

reactant: O=C1CNC(=S)N1CO
product: C=NC(=S)N(C=O)CO
barrier: 506 ± 3 kJ/mol
reaction energy: 148 ± 3 kJ/mol

---

reactant: C[C@@H](Cl)[C@H](C)C(=O)[C@H](C)N
product: CC(=N)[C@H](O)[C@@H](C)[C@@H](C)Cl
barrier: 168 ± 3 kJ/mol
reaction energy: 9 ± 3 kJ/mol

reactant: C[C@@H](Cl)[C@H](C)C(=O)[C@H](C)N
product: C=C[C@H](C)C(=O)[C@H](C)N.Cl
barrier: 235 ± 3 kJ/mol
reaction energy: 88 ± 3 kJ/mol

reactant: C[C@@H](Cl)[C@H](C)C(=O)[C@H](C)N
product: C/C=C(/C)C(=O)C(C)N.Cl
barrier: 237 ± 3 kJ/mol
reaction energy: 79 ± 3 kJ/mol

reactant: C[C@@H](Cl)[C@H](C)C(=O)[C@H](C)N
product: C/C=C(/C)Cl.CC(N)C=O
barrier: 323 ± 3 kJ/mol
reaction energy: 113 ± 3 kJ/mol

reactant: C[C@@H](Cl)[C@H](C)C(=O)[C@H](C)N
product: C/C(N)=C(/O)[C@@H](C)[C@@H](C)Cl
barrier: 334 ± 3 kJ/mol
reaction energy: 20 ± 3 kJ/mol